Hydrogen transfer between molecules: 6 computed examples (electronic energies, gas phase; relative to separate molecules; products in contact; machine-learned potential)

(barrier, reaction energy; kJ/mol)
NC1=CCN1.O=N/C(S)=C/F | NC1=[NH+]CC1.O=N/C([S-])=C/F | 43 ± 3 | -43 ± 3
CS[C]C1=CC1.OCC1=NCC1 | C[S+]=C=C1CC1.OCC1=CC[N-]1 | 108 ± 9 | +54 ± 9
N[C@]12C[C@H]1C=N2.O=c1[nH]cno1 | N[C@]12C[C@H]1C=[NH+]2.[O-]c1ncno1 | 50 ± 4 | +31 ± 4
CC(=N)N.OC(CCl)N=S | CC(N)=[NH2+].O/C(CCl)=N\[S-] | 16 ± 9 | -159 ± 9
F/N=C1/CC1=S.SC1=CC=C=N1 | F/N=C1/CC1=[SH+].[S-]C1=CC=C=N1 | 40 ± 10 | -26 ± 9
CC1CN=C1S.C[SiH](C)CN | CC1CN=C1[S-].C[SiH](C)C[NH3+] | -27 ± 3 | -47 ± 3